Computed reactant, transition state and product (electronic energies, gas phase; ±0.8 kcal/mol)

CS/C(Cl)=N/N(C)C → CN(C)N(C)C(=S)Cl ([1,3] shift of a group)

Start (Å)
C -1.905 -0.937 -2.123
S -1.191 0.651 -2.571
C -0.263 0.980 -1.133
Cl 0.542 2.522 -1.241
N -0.202 0.188 -0.148
N 0.586 0.589 0.964
C 0.110 -0.174 2.110
C 1.988 0.274 0.699
H -2.515 -0.842 -1.230
H -1.122 -1.669 -1.956
H -2.520 -1.227 -2.971
H 0.238 -1.253 1.971
H -0.942 0.044 2.267
H 0.670 0.146 2.987
H 2.356 0.874 -0.128
H 2.125 -0.789 0.465
H 2.562 0.519 1.590

Saddle point (Å), 62.4 kcal/mol above the start
C -2.322 0.017 -0.172
S -1.859 -2.435 -0.706
C -0.328 -1.771 -0.567
Cl 1.072 -2.757 -0.794
N -0.209 -0.509 -0.287
N 1.057 0.043 -0.067
C 1.103 1.381 -0.632
C 1.373 0.031 1.356
H -1.902 0.777 0.465
H -2.412 0.287 -1.213
H -3.178 -0.480 0.250
H 0.418 2.074 -0.128
H 0.848 1.330 -1.687
H 2.119 1.759 -0.531
H 1.356 -0.993 1.718
H 0.667 0.634 1.940
H 2.376 0.434 1.487

Product (Å), 0.1 kcal/mol from the start
C -1.641 0.111 0.123
S -1.933 -2.538 -1.226
C -0.525 -1.830 -0.791
Cl 1.003 -2.617 -1.070
N -0.425 -0.633 -0.185
N 0.828 -0.032 0.006
C 0.953 1.182 -0.785
C 1.115 0.171 1.415
H -1.365 0.981 0.713
H -2.143 0.425 -0.791
H -2.323 -0.520 0.685
H 0.299 1.994 -0.442
H 0.727 0.953 -1.824
H 1.985 1.521 -0.719
H 1.053 -0.782 1.932
H 0.443 0.891 1.900
H 2.132 0.548 1.495

Bond lengths, start to saddle to product (Å; atoms in order): C1–S2 1.80, 2.55, 2.99; C1–N5 2.84, 2.18, 1.46


FC(F)(F)c1ccc(-c2ccc(S)o2)cc1 → O=C(/C=C\C=S)c1ccc(C(F)(F)F)cc1

Start (Å)
C -2.213 -3.125 -0.582
C -1.164 -2.307 -1.092
C -1.015 -1.277 -0.211
O -1.913 -1.400 0.805
C -2.632 -2.538 0.572
C -0.127 -0.124 -0.170
C 0.914 -0.012 -1.096
C 1.750 1.092 -1.085
C 1.554 2.098 -0.143
C 2.478 3.277 -0.109
F 2.984 3.550 -1.317
F 1.861 4.382 0.324
F 3.520 3.071 0.709
C 0.529 1.992 0.791
C -0.310 0.887 0.776
S -3.926 -2.934 1.663
H -2.608 -4.033 -1.001
H -0.599 -2.462 -1.994
H 1.072 -0.792 -1.828
H 2.547 1.178 -1.807
H 0.379 2.776 1.518
H -1.115 0.807 1.491
H -3.157 -3.371 2.670

Saddle point (Å), 47.1 kcal/mol above the start
C -2.153 -3.177 -0.435
C -1.151 -2.366 -0.949
C -1.042 -1.277 -0.097
O -1.918 -1.377 0.915
C -2.650 -2.567 0.751
C -0.158 -0.128 -0.106
C 0.862 -0.032 -1.059
C 1.695 1.075 -1.083
C 1.512 2.095 -0.155
C 2.440 3.275 -0.152
F 2.934 3.523 -1.368
F 1.827 4.386 0.268
F 3.486 3.076 0.662
C 0.505 2.007 0.801
C -0.328 0.900 0.827
S -4.221 -2.713 1.577
H -2.510 -4.118 -0.815
H -0.564 -2.539 -1.833
H 1.009 -0.824 -1.780
H 2.479 1.149 -1.822
H 0.367 2.806 1.514
H -1.118 0.829 1.558
H -2.498 -3.269 1.662

Product (Å), 16.5 kcal/mol from the start
C -2.726 -2.659 -0.568
C -2.002 -1.530 -0.712
C -1.523 -0.669 0.400
O -2.093 -0.626 1.475
C -3.132 -3.261 0.690
C -0.314 0.179 0.155
C 0.542 -0.031 -0.924
C 1.667 0.770 -1.093
C 1.924 1.786 -0.185
C 3.145 2.648 -0.333
F 3.687 2.551 -1.548
F 2.863 3.938 -0.121
F 4.091 2.307 0.551
C 1.076 2.003 0.900
C -0.035 1.198 1.070
S -4.054 -4.597 0.748
H -3.033 -3.196 -1.457
H -1.746 -1.217 -1.715
H 0.355 -0.827 -1.628
H 2.333 0.606 -1.926
H 1.287 2.800 1.598
H -0.706 1.341 1.905
H -2.799 -2.780 1.601

Changing bonds at start, saddle and product (Å; atoms numbered as listed): O4–C5 1.37, 1.41, 2.94; S16–H23 1.34, 1.81, 2.37; C5–H23 2.32, 1.16, 1.08